Calculated reactions (gas phase, electronic energies)

# CN1C[SiH2]P(C)C1

| product | barrier (kJ/mol) | kind |
|---|---|---|
| C[NH+]1C[SiH-]P(C)C1 | 230 ± 2 | hydrogen shift |
| C=P[SiH2]CN(C)C | 424 ± 2 |  |

* * *

# C/N=C1/[C@H]2OC(=O)[C@@]12N

| product | barrier (kJ/mol) | kind |
|---|---|---|
| C/N=C(/C=O)C(N)=C=O | 9 ± 3 |  |
| C/N=C1C=C/1N.O=C=O | 184 ± 3 | retro-[2+2] cycloaddition |
| C/N=C1/C(=O)OC=C1N | 254 ± 3 |  |

* * *

# C=CC1=NC(CN)C1

| product | barrier (kJ/mol) | kind |
|---|---|---|
| C=CC(=C)/N=C/CN | 150 ± 2 | ring opening |
| C=CC#N.C=CCN | 243 ± 9 | retro-[2+2] cycloaddition |
| C=C[C@]12C[C@H](CN1)N2 | 250 ± 2 |  |
| C=CC1CC=N1.C=N | 262 ± 2 |  |
| C1CC2=NC(CN1)C2 | 376 ± 2 |  |
| C/C=C1\[C@H]2[C@@H](CN)N12 | 387 ± 2 |  |
| C=CC1=NCC1.C=N | 446 ± 2 |  |